Computed barriers and reaction energies (gas phase, no zero-point energy; products apart; closed-shell steps only; from a machine-learned potential)

reactant: CC1(F)CCN[N:1](CF)[S:2]1
product: CC(F)(CC/[NH+]=[N:1]/CF)[S-:2]
bonds: broken N1–S2
barrier: 42 ± 2 kcal/mol
reaction energy: +22 ± 1 kcal/mol

reactant: C[C:1]1([F:2])SN(CF)NC[CH2:3]1
product: C[C:1]1=[CH:3]CNN(CF)S1.[FH:2]
bonds: broken C1–F2, C3–H4; formed F2–H4
barrier: 64 ± 1 kcal/mol
reaction energy: +16 ± 1 kcal/mol

reactant: FCN1NCC[C:2]([CH3:1])([F:3])S1
product: FCN1NCC[C:2](=[CH2:1])S1.[FH:3]
bonds: broken C1–H4, C2–F3; formed F3–H4
barrier: 64 ± 1 kcal/mol
reaction energy: +17 ± 1 kcal/mol

reactant: CC1(F)SN(CF)[NH:3][CH2:2][CH2:1]1
product: CC(F)(SN(CF)[NH2:3])[CH:1]=[CH2:2]
bonds: broken C1–H4, C2–N3; formed N3–H4
barrier: 82 ± 1 kcal/mol
reaction energy: +13 ± 1 kcal/mol

reactant: CC1(F)SN(CF)[NH:3][CH2:2][CH2:1]1
product: CC(F)(SN(CF)[N:3]=[CH2:2])[CH3:1]
bonds: broken C1–C2, N3–H4; formed C1–H4
barrier: 108 ± 1 kcal/mol
reaction energy: +6 ± 1 kcal/mol